Calculated reaction energies (gas phase, no zero-point energy; relative to separate molecules; ±0.8 kcal/mol)

C/[N:2]=[CH:1]\C1CO1.c1c[cH:4]nc[cH:3]1>>C[N:2]1[C@@H:1]([C@H]2CO2)[C@H:3]2C=C[C@@H:4]1N=C2
formed C1–C3, N2–C4
ΔE 3.6 kcal/mol

C/[N:2]=[CH:1]\C1CO1.c1c[cH:4]cc[n:3]1>>C[N:2]1[C@@H:1]([C@H]2CO2)[N:3]2C=C[CH:4]1C=C2
formed C1–N3, N2–C4
ΔE 26.1 kcal/mol

C1OC1/[CH:1]=N\[CH3:2].c1cn[cH:4][cH:3]c1>>C1=C[C@H:3]([C@@H:1](N=[CH2:2])[C@H]2CO2)[CH2:4]N=C1
broken C2–H5; formed C1–C3, H5–C4
ΔE 7.2 kcal/mol

C/N=C\[CH:1]1CO1.c1c[cH:3]cn[cH:2]1>>C/N=C\[C@@:1]1([C@H:2]2C=C[CH2:3]C=N2)CO1
broken C1–H4; formed C1–C2, H4–C3
ΔE 6.7 kcal/mol

C(=N/[CH3:1])/C1CO1.c1c[cH:3]nc[cH:2]1>>C1=C[CH2:3]N=C[C@@H:2]1[CH2:1]/N=C\[C@H]1CO1
broken C1–H4; formed C1–C2, H4–C3
ΔE 8.9 kcal/mol